Calculated reactions and barriers (gas phase, no zero-point energy; reactants and products apart; closed-shell steps only)

reactant: C[C:1](C)([CH2:2][Cl:3])[PH:4]F
product: C[C:1](C)=[CH2:2].F[PH:4][Cl:3]
bonds: broken C1-P4, C2-Cl3; formed Cl3-P4
barrier: 42.8 ± 0.5 kcal/mol
reaction energy: 6.5 ± 0.5 kcal/mol

reactant: C[C:2](PF)([CH3:1])[CH2:3][Cl:4]
product: C[C:2](PF)([CH2:3][CH3:1])[Cl:4]
bonds: broken C1-C2, C3-Cl4; formed C1-C3, C2-Cl4
barrier: 72.1 ± 0.5 kcal/mol
reaction energy: -0.8 ± 0.5 kcal/mol

reactant: CC(CCl)([CH3:1])[PH:2][F:3]
product: CC1(CCl)[CH2:1][PH:2]1.[FH:3]
bonds: broken C1-H4, P2-F3; formed C1-P2, F3-H4
barrier: 75.9 ± 0.5 kcal/mol
reaction energy: 31.2 ± 0.5 kcal/mol

reactant: C[C:2](CCl)([CH3:1])[PH:3]F
product: C/[C:2](CCl)=[P:3]/F.[CH4:1]
bonds: broken C1-C2, P3-H4; formed C1-H4
barrier: 88.2 ± 2.1 kcal/mol
reaction energy: 15.3 ± 0.5 kcal/mol

reactant: C[C:1](C)([CH2:2]Cl)[PH:3]F
product: C[C:1](C)=[P:3]F.Cl[CH3:2]
bonds: broken C1-C2, P3-H4; formed C2-H4
barrier: 92.0 ± 0.5 kcal/mol
reaction energy: 17.5 ± 0.5 kcal/mol

* * *

reactant: C/[C:2](BN)=[CH:3]/N.[SiH3]CSC[OH:1]
product: C[C@@H:2](BN)[C@H:3](N)[O:1]CSC[SiH3]
bonds: broken O1-H4; formed O1-C3, H4-C2
barrier: 38.1 ± 0.8 kcal/mol
reaction energy: -8.7 ± 0.8 kcal/mol

* * *

reactant: NC1=C(Cl)[C:1]([NH2:2])([OH:3])C=NC1=S
product: NC1=C(Cl)[C:1](=[O:3])C=NC1=S.[NH3:2]
bonds: broken C1-N2, O3-H4; formed N2-H4
barrier: 39.9 ± 0.8 kcal/mol
reaction energy: 3.6 ± 0.8 kcal/mol

reactant: NC1(O)C=N[C:3](=[S:4])C([NH2:1])=[C:2]1Cl
product: N[C@@]1(O)C=N[C@@:3]2([SH:4])C(=[NH:1])[C@@:2]12Cl
bonds: broken N1-H5; formed C2-C3, S4-H5
barrier: 49.6 ± 0.8 kcal/mol
reaction energy: 38.7 ± 0.8 kcal/mol

reactant: NC1=[C:1](Cl)C(N)([OH:2])[CH:3]=NC1=S
product: N[C@]12[C@H:1](Cl)C(=[NH2+])C([S-])=N[C@H:3]1[O:2]2
bonds: broken O2-H4; formed C1-H4, O2-C3
barrier: 63.0 ± 0.8 kcal/mol
reaction energy: 31.2 ± 0.8 kcal/mol

* * *

reactant: C/[C:4](CS)=N\[CH3:3].ClO[CH:2]=[CH2:1]
product: C[C:4](CS)(N=[CH2:3])[CH2:1][CH2:2]OCl
bonds: broken C3-H5; formed C1-C4, C2-H5
barrier: 35.5 ± 0.7 kcal/mol
reaction energy: -19.2 ± 0.7 kcal/mol

reactant: C/[C:4](CS)=N\[CH3:3].ClO[CH:2]=[CH2:1]
product: C[C@@:4](CS)(N=[CH2:3])[C@H:2](OCl)[CH3:1]
bonds: broken C3-H5; formed C1-H5, C2-C4
barrier: 36.9 ± 0.7 kcal/mol
reaction energy: -23.2 ± 0.7 kcal/mol

* * *

reactant: FC(C1CC1)[NH2:1].S=CSC[CH:3]=[CH2:2]
product: FC(C1CC1)[NH:1][CH2:2][CH2:3]CSC=S
bonds: broken N1-H4; formed N1-C2, H4-C3
barrier: 61.0 ± 0.8 kcal/mol
reaction energy: -16.6 ± 0.8 kcal/mol

* * *

reactant: O=[C:2](C#[CH:1])[CH:3](Cl)C=[CH2:4]
product: O=[C:2]=C=[CH:1][CH2:4]/C=[CH:3]/Cl
bonds: broken C2-C3; formed C1-C4
barrier: 32.0 ± 0.6 kcal/mol
reaction energy: -1.8 ± 0.6 kcal/mol

reactant: C=C[CH:3](C(=O)[C:2]#[CH:1])[Cl:4]
product: C=C[CH:3]1C(=O)/[C:2]1=[CH:1]/[Cl:4]
bonds: broken C3-Cl4; formed C1-Cl4, C2-C3
barrier: 63.1 ± 2.1 kcal/mol
reaction energy: 12.3 ± 0.6 kcal/mol

reactant: C=[CH:4][CH:3](Cl)[C:2](=O)C#[CH:1]
product: C=[C:4]=[CH:3]Cl.O=[C:2]=C=[CH2:1]
bonds: broken C2-C3, C4-H5; formed C1-H5
barrier: 66.3 ± 0.6 kcal/mol
reaction energy: 39.7 ± 0.6 kcal/mol

reactant: C=C[CH:3](Cl)C(=O)[C:2]#[CH:1]
product: C=C[C:3]1(Cl)C(=O)[C:2]1=[CH2:1]
bonds: broken C3-H4; formed C1-H4, C2-C3
barrier: 68.0 ± 2.1 kcal/mol
reaction energy: 15.1 ± 0.6 kcal/mol

reactant: ClC(C(C#[CH:1])=[O:2])[CH:3]=[CH2:4]
product: Cl[C@H]1C2=C=[CH:1][C@H:3]1[CH2:4][O:2]2
bonds: formed C1-C3, O2-C4
barrier: 79.2 ± 2.1 kcal/mol
reaction energy: 59.1 ± 0.6 kcal/mol

reactant: ClC(C(C#[CH:1])=[O:2])[CH:3]=[CH2:4]
product: Cl[C@@H]1C2=C=[CH:1][C@H:3]1[CH2:4][O:2]2
bonds: formed C1-C3, O2-C4
barrier: 82.4 ± 2.1 kcal/mol
reaction energy: 63.5 ± 0.6 kcal/mol